Isomers by computed energy, kcal/mol (gas phase, no zero-point energy; best shapes found; from a machine-learned potential, ±0.5 kcal/mol)

C=C1O[C@@H](C)[C@H]1Br < C#C[C@H](Br)[C@H](C)O < CC(O)C=C=CBr ≈ C#C[C@@H](O)[C@@H](C)Br < C[C@@H]1OC[C-]2[Br+][C@@H]21
0, 8, 10, 10, 50